Easiest reactions found, calculated (gas phase, electronic energies; reactants and products apart)

**CC(=S)N(C)C.CC1(C=N)CS1**

| product | reaction energy (eV) | barrier (eV) | kind |
|---|---|---|---|
| C=C(S[C@@H](N)[C@@]1(C)CS1)N(C)C | -0.14 ± 0.04 | 1.02 ± 0.04 | addition |

**CCC(C)(C=N)/C=C/Cl**

| product | reaction energy (eV) | barrier (eV) | kind |
|---|---|---|---|
| C=C.CC(=C/N)/C=C/Cl | 0.95 ± 0.03 | 2.29 ± 0.03 | loss of ethylene |
| C/C(C=N)=C\CCl.C=C | 1.06 ± 0.03 | 2.42 ± 0.03 | loss of ethylene |
| C#CC(C)(C=N)CC.Cl | 1.26 ± 0.03 | 3.23 ± 0.03 | loss of hydrogen chloride |
| C[C@@H]1[C@@H](CCl)[C@@]1(C)C=N | 0.08 ± 0.03 | 3.41 ± 0.09 |  |
| C=C(/C=C/Cl)CC.C=N | 1.05 ± 0.03 | 3.74 ± 0.09 |  |
| CC[C@@]1(C)C=N[C@H]1CCl | 0.36 ± 0.03 | 3.99 ± 0.03 |  |

**C=C1CC(Br)CS1**

| product | reaction energy (eV) | barrier (eV) | kind |
|---|---|---|---|
| Br.C=C1C=CCS1 | 0.69 ± 0.02 | 2.36 ± 0.02 | loss of hydrogen bromide |
| Br.C=C1CC=CS1 | 0.87 ± 0.02 | 2.47 ± 0.02 | loss of hydrogen bromide |
| C=C1SCCC1Br | 0.00 ± 0.02 | 2.91 ± 0.02 |  |
| C=C(Br)CC(C)=S | 0.74 ± 0.02 | 3.61 ± 0.09 |  |
| C=CCC(Br)C=S | 0.95 ± 0.02 | 3.70 ± 0.03 |  |
| C=C1CS1.C=CBr | 2.33 ± 0.02 | 3.87 ± 0.09 |  |

**CON(C)P(O)OCF**

| product | reaction energy (eV) | barrier (eV) | kind |
|---|---|---|---|
| CON(C)P=O.OCF | 1.03 ± 0.03 | 1.73 ± 0.03 |  |
| COP(O)N(C)OCF | -0.05 ± 0.03 | 2.34 ± 0.03 |  |
| C=NP(O)OCF.CO | -0.54 ± 0.03 | 2.36 ± 0.03 | loss of methanol |